Computed reactions, easiest found (gas phase, electronic energies; products apart)

CCC(=O)SC#CN(O)C=O

| product | reaction energy (kcal/mol) | barrier (kcal/mol) | kind |
|---|---|---|---|
| CCC(=O)S[C]C#N.O=CO | -12 ± 1 | 47 ± 1 | loss of formic acid |
| CC=C=O.O=CN(O)C=C=S | 20 ± 1 | 51 ± 1 |  |
| CCC(=O)SC=C=[N+]([O-])C=O | 14 ± 1 | 57 ± 1 | [1,4] hydrogen shift |
| CCC(=O)S[C]C#N.O.[C-]#[O+] | -3 ± 1 | 59 ± 1 |  |
| CCC(=O)[S+]=C=CN([O-])C=O | 27 ± 2 | 68 ± 2 | [1,3] hydrogen shift |
| C/C=C(\O)SC#CN(O)C=O | 15 ± 1 | 79 ± 1 | [1,3] hydrogen shift |

C=C/C(C)=C1/CCC(=O)O1

| product | reaction energy (kcal/mol) | barrier (kcal/mol) | kind |
|---|---|---|---|
| CC1=CCC12CCC(=O)O2 | 8 ± 1 | 52 ± 1 | ring closure (ring of 4) |
| CC1=CCC(=O)CCC1=O | -2 ± 1 | 66 ± 1 | [1,5] shift of a group |